Easiest computed reactions found for O=C=CS, by partner (gas phase, no zero-point energy; reactants and products apart; machine-learned potential)

| partner | products | barrier (kcal/mol) | reaction energy (kcal/mol) |
|---|---|---|---|
| formic acid | O=COC(=O)CS | 15.9 ± 0.5 | -23.0 ± 0.5 |
| phosphine | O=CC(P)S | 35.1 ± 0.4 | -24.3 ± 0.4 |
| imidazole | O=C(C=S)C1NC=CN1 | 26.0 ± 0.6 | 9.3 ± 0.6 |
| cyclopentadiene | O=C1[C@@H](S)[C@@H]2C=CC[C@H]12 | 15.4 ± 0.8 | -25.3 ± 0.6 |
| methanol | CO/C(O)=C/S | 29.2 ± 0.5 | -18.9 ± 0.4 |
| hydrogen cyanide | N=CC1SC1=O | 27.7 ± 0.4 | -11.8 ± 0.4 |
| 1-methoxybutadiene | C=C[C@@H]1[C@@H](S)C(=O)[C@@H]1OC | 17.2 ± 0.8 | -18.4 ± 0.7 |
| dimethylborane | CB(C)O/C=C\S | 8.1 ± 0.5 | -57.2 ± 0.5 |
| pyrrole | O=C1[C@@H](S)[C@@H]2C=C[C@H]1N2 | 28.7 ± 0.8 | -7.9 ± 0.6 |
| ozone | O=C=CSOOO | 7.4 ± 0.6 | -41.8 ± 0.5 |
| ethanol | CCO/C(O)=C\S | 27.6 ± 0.5 | -13.2 ± 0.5 |
| 2-methoxybutadiene | C=C(OC)[C@@H]1CC(=O)[C@@H]1S | 21.0 ± 0.8 | -26.2 ± 0.7 |
| boron trifluoride | O=C(F)C(S)B(F)F | 17.0 ± 0.6 | 3.1 ± 0.6 |
| trimethylamine | CN(C)C.OC#CS | 24.5 ± 0.6 | 31.1 ± 0.6 |
| methylenetrimethylphosphorane | C=P(C)(C)C(S)C(C)=O | 47.9 ± 0.6 | -30.5 ± 0.6 |
| hydroxylamine | O=C(CS)[NH2+][O-] | 14.8 ± 0.4 | -7.4 ± 0.4 |